Loss of hydrogen bromide: 6 computed examples (gas phase, electronic energies; products apart; machine-learned potential)

barrier, reaction energy in kJ/mol
CC[C@@H](CS)[C@](C)(O)Br>>Br.CC/C(CS)=C(\C)O  141 ± 3  79 ± 3
CC#CC1(Br)COC1>>Br.CC#CC1=COC1  223 ± 9  72 ± 2
CN[C@@](C)(Br)C[C@@H](C)OC>>Br.C=C(CC(C)OC)NC  79 ± 3  86 ± 3
C=C(Br)/C=N/N>>Br.C=C=CN=N  223 ± 2  155 ± 2
C=C(C)CC(Cl)(Br)CO>>Br.C=C(C)C/C(Cl)=C\O  211 ± 3  65 ± 3
CC[C@@H](CS)[C@](C)(O)Br>>Br.CCC(CS)C(C)=O  116 ± 3  38 ± 3